Loss of propene: 6 computed examples (electronic energies, gas phase; products apart; closed-shell steps only; from a machine-learned potential, ±0.02 eV)

(barrier, reaction energy; eV)
CC(C)CC1=C(O)C1 | C=C1CC1O.C=CC | 2.65 | 0.74
CC(C)C(=S)C(C)F | C=CC.CC(F)C=S | 2.88 | 1.29
C=CCOC(C)CN | C=CC.CC(=O)CN | 1.96 | -0.09
C=CCC(F)CCN | C=CC.NC/C=C/F | 2.78 | 1.17
CCCNOCBr | C=CC.NOCBr | 3.40 | 0.92
C=CCC(F)CCN | C=CC.NC/C=C\F | 2.74 | 1.16